Loss of isocyanic acid, calculated barrier and reaction energy (gas phase, no zero-point energy; products apart; closed-shell steps only; machine-learned potential, ±0.7 kcal/mol)

barrier, reaction energy in kcal/mol
COON(C(C)=O)C(N)=O → COO/N=C(\C)O.N=C=O: 31.5, 29.4
C=C=C(OC#N)C1CCO1 → C=C=C=C1CCO1.N=C=O: 41.3, -10.5
CC1=NC12OC=NO2 → CC1=NC1=O.N=C=O: 42.8, -35.4
COC=C=C(C)C(=O)N=C=O → COC#CC(C)=C=O.N=C=O: 69.7, 40.4